Calculated reactions, lowest barriers found (gas phase, electronic energies; relative to the pair in contact; products in contact; from a machine-learned potential, ±3 kJ/mol)

reaction, barrier, reaction energy (kJ/mol)
C=C=CC1CCC1.C=[N+]([O-])[O-] >> C=[C-]C=C1CCC1.C[N+](=O)[O-]  133  114
C=C=CC1CCC1.C=[N+]([O-])[O-] >> C#C[CH2-].O=[N+]([O-])CC1CCC1  372  75